Calculated barriers (gas phase, no zero-point energy; relative to separate molecules; closed-shell steps only; from a machine-learned potential)

CC(F)NCCl.FC1=C=[PH]=C1Cl
→ FC1=C(Cl)P[C@H]1C[C@H](F)NCCl: barrier 17.3 ± 0.8 kcal/mol  (addition)
C=C=NOC#CCC
→ CCC#COCC#N: barrier 3.4 ± 0.6 kcal/mol  ([1,3] shift of a group)
O=C1CNC1F.OCNCPS
→ O=C1C=NC1.OCNC[PH2](F)S: barrier 31.9 ± 0.8 kcal/mol
→ OCNCPS[C@]1(O)CN[C@@H]1F: barrier 40.9 ± 0.9 kcal/mol  (addition)
→ OCNCP(S)O[C@H]1CN[C@H]1F: barrier 51.9 ± 0.9 kcal/mol  (addition)
BC1C=C1O.CC1(SN)ON2ON21
→ C[C@]1(SN)ON=[N+]1O[BH2-][C@@H]1C=C1O: barrier 21.0 ± 0.9 kcal/mol
→ C/C(=N/ONOBC1C=C1O)SN: barrier 27.0 ± 1.0 kcal/mol
→ C/C(=N\ONOBC1C=C1O)SN: barrier 29.0 ± 1.0 kcal/mol
CC1CNC=CC1=C=S
→ C[C@H]1CN[C@@H]2C=C1C2=S: barrier 66.2 ± 0.6 kcal/mol  (ring closure (ring of 4))
→ C=CC.N=CC=C=C=S: barrier 74.0 ± 0.7 kcal/mol  (retro-[4+2] cycloaddition)
→ CC1CN=CC=C1C=S: barrier 74.4 ± 0.7 kcal/mol  ([1,5] hydrogen shift)
→ CC1=C([C-]=S)C=C[NH2+]C1: barrier 74.5 ± 0.6 kcal/mol  (hydrogen shift)
→ C[C@H]1CN=C[C@@H]2C(S)=C21: barrier 78.9 ± 0.7 kcal/mol
→ CC1=C(C#[S+])C=C[N-]C1.[H][H]: barrier 95.4 ± 2.1 kcal/mol  (loss of hydrogen)
→ C/C=C\NCC=C=C=S: barrier 99.5 ± 0.7 kcal/mol
→ C=N/C=C\C(=C=S)CC: barrier 105.5 ± 0.6 kcal/mol
CC1CCC(=[OH+])O1
→ C/C=C/CC(O)=[OH+]: barrier 35.0 ± 0.3 kcal/mol